Computed reactions and their energies (gas phase, no zero-point energy; relative to separate molecules; ±0.8 kcal/mol)

Reactions of CC1C=NC1.Oc1ncco1

| product | reaction energy (kcal/mol) |
|---|---|
| C[C@@H]1C=N[C@H]1[C@H]1COC(O)=N1 | -19 |
| C[C@@H]1C=N[C@H]1[C@@]1(O)N=CCO1 | -10 |